Loss of chloride, calculated reaction energy and barrier (gas phase, no zero-point energy; products in contact; closed-shell steps only; ±0.7 kcal/mol)

reaction energy, barrier in kcal/mol
C[Si-](C)(C)(CCl)OO>>C[Si](C)(C)COO.[Cl-]  -29  14
CC[Si@H]([C@@H](C)Cl)C(C)(C)N>>CC[Si]1(CC)[NH2+]C1(C)C.[Cl-]  -1  72
CCN1CCN(OC)C1(C)Cl>>C=C1N(CC)CC[NH+]1OC.[Cl-]  +46  78
CCN1CCN(OC)C1(C)Cl>>C=C1N(OC)CC[NH+]1CC.[Cl-]  +35  74